Easiest reactions found, calculated (electronic energies, gas phase; reactants and products apart)

**CC(=O)C1=CNCC1Cl**
1. CC(=O)C1=CCNC1Cl; activation energy 115 ± 3 kJ/mol   ΔE = +14 ± 3 kJ/mol
2. C/C(O)=C1\C=NCC1Cl; activation energy 360 ± 3 kJ/mol   ΔE = +21 ± 3 kJ/mol
**C1=CCOCN=1**
1. C=CC#N.C=O; activation energy 54 ± 2 kJ/mol   ΔE = -121 ± 2 kJ/mol
2. C#CN=C.C=O; activation energy 140 ± 2 kJ/mol   ΔE = +59 ± 2 kJ/mol
3. C1#[N+][CH-]OCC1; activation energy 197 ± 2 kJ/mol   ΔE = +33 ± 2 kJ/mol
**CC(Cl)=C=N.CC1C(O)=C1F**
1. C[C@H]1[C@@H](F)[C@]1(O)[C@](C)(Cl)C#N; activation energy 45 ± 3 kJ/mol   ΔE = -342 ± 3 kJ/mol
2. C[C@H]1C(=O)[C@]1(F)[C@](C)(Cl)[C]N; activation energy 116 ± 4 kJ/mol   ΔE = -133 ± 3 kJ/mol
3. C[C@H]1C(=O)[C@]1(F)[C@](C)(Cl)C=N; activation energy 135 ± 3 kJ/mol   ΔE = -251 ± 3 kJ/mol
**CS[C@]1(O)CC=C(F)C[C@H]1C**
1. CC1CC(F)=CCC1=O.CS; activation energy 207 ± 3 kJ/mol   ΔE = +48 ± 3 kJ/mol
2. C/C=C(/F)CC(C)C(=O)SC; activation energy 353 ± 3 kJ/mol   ΔE = -3 ± 3 kJ/mol